Partners for O=[N+]([O-])C1C=CCC1: lowest computed barriers found (electronic energies, gas phase; relative to separate molecules; products apart, ions in contact; closed-shell steps only)

| partner | products | barrier (kcal/mol) | reaction energy (kcal/mol) |
|---|---|---|---|
| hydrogen chloride | O=[N+](O)C1C=CCC1.[Cl-] | 29.0 ± 0.6 | 26.6 ± 0.6 |
| hydrogen cyanide | C#[N+][O-].O=NC1C=CCC1 | 97.4 ± 0.8 | 47.1 ± 0.7 |
| methanethiol | CSON(O)C1C=CCC1 | 33.4 ± 0.7 | 11.4 ± 0.7 |
| methyl azide | CN1N=N[C@@H]2CC[C@H]([N+](=O)[O-])[C@@H]21 | 20.5 ± 0.8 | -28.5 ± 0.9 |
| methanol | CO[N+](=O)C1C=CCC1.[OH-] | 93.6 ± 0.7 | 68.3 ± 2.1 |